Loss of hydrogen bromide, calculated (gas phase, electronic energies; products apart; closed-shell steps only)

(reaction energy, barrier; kJ/mol)
C=C(C=N)C(=O)C(N)Br>>Br.C=C(C=N)C(=O)C=N  101 ± 3  138 ± 3
C=C[C@@H](C(C)C)[C@H](F)Br>>Br.C=C/C(=C/F)C(C)C  75 ± 3  223 ± 3
COCC(C)(Br)[SiH2]C>>Br.COC/C(C)=[SiH]/C  173 ± 2  273 ± 9
CC(C)C(N)(Br)CO>>Br.CC(C)C(=N)CO  93 ± 2  93 ± 2
COCC(C)(Br)[SiH2]C>>Br.CO/C=C(/C)[SiH2]C  73 ± 3  200 ± 2
CCC1=C(SC)C1(C)Br>>Br.C/C=C1C(C)=C/1SC  121 ± 3  103 ± 3